Calculated relative energies of isomers, kcal/mol (gas phase, electronic energies; best shapes found; machine-learned potential, ±0.7 kcal/mol)

isomer,energy
CC(=O)C(C)(C=O)C(=O)F,0
C/C(C=O)=C(/C)OC(=O)F,4
C[C@@]1(C=O)C[C@H]1OC(=O)F,13

isomer,energy
C=C1CC(C)C(=O)O1,0
C#CCC(C)C(=O)O,23
C#CCC(C)=C(O)O,47
CC1CC#CC1(O)O,96

isomer,energy
CN(C)Cc1ccoc1O,0
CN(C)CC=C=CC(=O)O,12
C#CC(CN(C)C)C(=O)O,18
C#CC(CN(C)C)=C(O)O,28
CN(C)CC1=C=COC1O,69

isomer,energy
O=C(O)[C@@H]1CC[C@@H](O)O[SiH2]1,0
O=C(O)CCC([SiH3])C(=O)O,19
O=C(O)CCC([SiH3])=C(O)O,41
O=C(O)C([SiH3])CC=C(O)O,44
OC1=C([SiH3])CCC(O)(O)O1,46
OC1=CCC([SiH3])C(O)(O)O1,52

isomer,energy
CC(=O)CC(C(=O)O)c1ccco1,0
O=CCCC(C(=O)O)c1ccco1,6
O=C(O)[C@@H](C[C@H]1CO1)c1ccco1,29

isomer,energy
C/C=C1/N=CCN1,0
C=NC1=NCCC1,0
C=C/C(N=C)=N\C,21
C=NC(=CC)N=C,22
C=NC1=NCC1C,23
[CH]/N=C(/CC)N=C,49